Computed reactions and their energies (electronic energies, gas phase; relative to the pair in contact; products in contact; ±0.6 kcal/mol)

{
  "reactant": "C/C=[O+]/C.COCBr",
  "reactions_kcal_mol": [
    {
      "product": "CC(OCBr)[O+](C)C",
      "reaction_energy": -1.8
    },
    {
      "product": "C.C/[O+]=C/Br.CC=O",
      "reaction_energy": 12.0,
      "type": "loss of methane"
    },
    {
      "product": "C/[O+]=C(/C)CBr.CO",
      "reaction_energy": -12.3
    }
  ]
}